Calculated reactions (gas phase, no zero-point energy; relative to separate molecules; from a machine-learned potential)

reactant: C=NCNC.FN(Br)C1=CC1
product: CNCN(CBr)C1C/C1=N/F
barrier: 49 ± 3 kJ/mol

reactant: C=NCNC.FN(Br)C1=CC1
product: C=NCNCBr.FNC1=CC1
barrier: 160 ± 9 kJ/mol